Computed reactions, easiest found (electronic energies, gas phase; reactants and products apart; closed-shell steps only; machine-learned potential)

reaction, barrier, reaction energy (kcal/mol)
O=S(=O)(Cl)CF>>O=S(=O)(F)CCl,60.2 ± 0.4,-12.1 ± 0.4
O=S(=O)(Cl)CF>>O=S(O)(Cl)=CF,68.6 ± 0.4,49.4 ± 0.4
O=S(=O)(Cl)CF>>O=S1(F)(Cl)CO1,89.1 ± 0.5,55.8 ± 0.5
O=S(=O)(Cl)CF>>O=[SH](=O)C(F)Cl,96.0 ± 0.5,13.4 ± 0.4
CCC(C=N)C(=O)NC>>C#N.CC/C=C(\O)NC,49.5 ± 0.6,35.4 ± 0.6
CCC(C=N)C(=O)NC>>CC/C=C/N.CN=C=O,56.2 ± 0.6,22.1 ± 0.6
CCC(C=N)C(=O)NC>>CC/C(C=N)=C(\O)NC,64.3 ± 0.6,14.3 ± 0.6
CCC(C=N)C(=O)NC>>CC[C@@H]1C=N[C@@]1(O)NC,69.5 ± 0.6,33.6 ± 0.6
CCC(C=N)C(=O)NC>>CCCC=N.CN=C=O,87.8 ± 0.6,20.3 ± 0.6
CCC1=C(N)CC(N)=C1O>>CCC1=C(O)C(N)C=C1N,40.6 ± 0.7,1.9 ± 0.7
CCC1=C(N)CC(N)=C1O>>CCC1C(=[NH2+])CC(N)=C1[O-],75.6 ± 0.7,25.4 ± 2.1
CCC1=C(N)CC(N)=C1O>>CCC1=C(O)C(=N)CC1N,78.8 ± 0.7,-5.2 ± 0.7
CCC1=C(N)CC(N)=C1O>>CC[C@@H]1C(=O)[C@@]2(N)C[C@@]12N,80.8 ± 0.7,20.9 ± 0.7
CCC1=C(N)CC(N)=C1O>>NC1=C(O)C2(CC2)C(N)C1,84.6 ± 2.1,13.8 ± 0.7
CCC/C(CC)=C(\N)CS>>C=C(N)/C(=C\C)CCC.S,56.3 ± 0.7,19.2 ± 0.7
CCC/C(CC)=C(\N)CS>>C=C.C=C(CC)C(N)CS,66.9 ± 0.7,30.5 ± 0.7
CCC/C(CC)=C(\N)CS>>C=C(CC)C(=N)CS.CC,72.0 ± 0.7,17.3 ± 0.7
CCC/C(CC)=C(\N)CS>>CCC[C@@]1(CC)[C@H](N)[C@@H]1S,77.5 ± 0.7,11.3 ± 0.7
CCC/C(CC)=C(\N)CS>>C=S.CCC/C(=C\N)CC,81.4 ± 0.7,29.3 ± 0.7
CCC/C(CC)=C(\N)CS>>C.C=C/C(CC)=C(\N)CS,96.3 ± 2.1,18.4 ± 0.7
CCC/C(CC)=C(\N)CS>>CCCC(=C=N)CC.CS,113.4 ± 0.7,29.8 ± 0.7
CCCC([SiH3])CNC>>CCCC=[SiH2].CNC,84.1 ± 2.1,42.2 ± 0.6
CCCC([SiH3])CNC>>C=N.CCCC(C)[SiH3],86.3 ± 2.1,15.4 ± 0.6
CCCC([SiH3])CNC>>C=C.CNCC(C)[SiH3],92.3 ± 2.1,25.1 ± 0.6
CCCC([SiH3])CNC>>C=NC.CCCC[SiH3],100.9 ± 0.6,17.4 ± 0.6
C=C1CN1.N=C(F)CF>>NC(F)(CF)CC1=NC1,23.2 ± 0.6,-27.2 ± 0.6
C=C1CN1.N=C(F)CF>>CC1(N/C(F)=C\F)CN1,42.3 ± 0.7,-19.3 ± 0.6
C=C1CN1.N=C(F)CF>>FCC(F)NCC1=NC1,45.6 ± 0.6,-15.4 ± 0.6
C=C1CN1.N=C(F)CF>>NC(F)(CF)CC1=CN1,52.9 ± 0.6,5.0 ± 0.6
CC(=C=C[SiH2]O)CN>>C#CC(C)CN.O=[SiH2],47.1 ± 0.6,53.8 ± 0.6
CC(=C=C[SiH2]O)CN>>C=N.CC#CC[SiH2]O,51.2 ± 0.6,26.4 ± 0.6
CC(=C=C[SiH2]O)CN>>C=C=C(C)CN.O=[SiH2],62.9 ± 0.6,52.8 ± 0.6
CC(=C=C[SiH2]O)CN>>C#CC(=C)CN.O[SiH3],75.8 ± 0.6,40.9 ± 0.6
CC(=C=C[SiH2]O)CN>>C=N.CC=C=C[SiH2]O,101.6 ± 0.6,27.0 ± 0.6
CC(=C=C[SiH2]O)CN>>CC1=CC([SiH2]O)NC1,102.5 ± 0.6,-14.8 ± 0.6
CSC(C)(C=C=O)CCO>>CSC1(C)CCOC(=O)C1,43.2 ± 0.7,-32.1 ± 0.7
CSC(C)(C=C=O)CCO>>C/C(=C/C=O)CCO.C=S,48.4 ± 0.7,20.7 ± 0.7
CSC(C)(C=C=O)CCO>>C=CO.CS/C(C)=C/C=O,61.0 ± 2.1,13.4 ± 0.7
CSC(C)(C=C=O)CCO>>CC(=C=C=O)CCO.CS,61.4 ± 0.7,31.1 ± 0.7
CSC(C)(C=C=O)CCO>>CSC1(C)CCOC1.[C-]#[O+],63.9 ± 0.8,-8.5 ± 0.7
CSC(C)(C=C=O)CCO>>C=CC(C)(C=C=O)SC.O,71.1 ± 0.7,11.1 ± 0.7
CSC(C)(C=C=O)CCO>>CSC(C)(C#CO)CCO,92.3 ± 0.7,30.6 ± 0.7
CSC(C)(C=C=O)CCO>>C=O.CSC(C)(C)C=C=O,94.0 ± 0.7,16.4 ± 0.7
CN/C(=C/O)N(C)OC>>C/N=C(/C=O)NC.CO,23.6 ± 2.1,-32.9 ± 0.6
CN/C(=C/O)N(C)OC>>C/N=C(/CO)NC.C=O,31.1 ± 0.8,-27.8 ± 0.7
COC1C=CCNSC1=N>>COC(/C=C\C=N)C(N)=S,52.6 ± 0.7,-10.9 ± 0.7
COC1C=CCNSC1=N>>C=O.N=C1C=CCCNS1,53.0 ± 0.7,8.5 ± 0.7
COC1C=CCNSC1=N>>COC(C#N)/C=C\CNS,69.5 ± 0.7,7.9 ± 0.7
COC1C=CCNSC1=N>>COC1=C([NH-])[SH+]NCC=C1,74.5 ± 0.7,53.8 ± 0.8
CC1C=CC1=N.ClCC1=CS1>>C[C@@H]1C([NH-])=C[C@H]1[C@H]1[S+]=C1CCl,17.7 ± 0.8,-0.5 ± 2.2
CC[C@@]12CN[C@]1(F)N2>>CCC1=[NH+][C-](F)NC1,40.2 ± 2.1,9.2 ± 0.6
CC[C@@]12CN[C@]1(F)N2>>CCC1(F)CNC1=N,55.9 ± 2.1,-28.1 ± 0.6
CC[C@@]12CN[C@]1(F)N2>>CCC1(CN)N=C1F,56.5 ± 0.6,-1.0 ± 0.6
CC[C@@]12CN[C@]1(F)N2>>C/C=C1/CNC1(N)F,63.9 ± 0.6,-20.1 ± 0.6
CC[C@@]12CN[C@]1(F)N2>>CCC1(N)CN=C1F,64.1 ± 0.6,-20.9 ± 0.6
CC[C@@]12CN[C@]1(F)N2>>CCC1=CNC1(N)F,71.4 ± 0.6,-15.4 ± 0.6